Loss of formic acid, calculated barrier and reaction energy (gas phase, electronic energies; products apart; closed-shell steps only; machine-learned potential)

barrier, reaction energy in kJ/mol
- CC(C(F)=S)C(O)O → C/C=C(\F)S.O=CO: 129 ± 2, +46 ± 2
- CC(C(F)=S)C(O)O → C/C=C(/F)S.O=CO: 137 ± 2, +45 ± 2
- O=NOCO → N=O.O=CO: 145 ± 2, -18 ± 8
- CC(CCC#N)COCO → CC(C)CCC#N.O=CO: 403 ± 3, -50 ± 3